[R]COC(=O)OC with hydrogen fluoride: calculated barriers against R (gas phase, no zero-point energy; reactants and products apart; lowest routes found)

R = trifluoromethoxy: COC(=O)OCOC(F)(F)F.F → COC(=O)F.OCOC(F)(F)F

| R | barrier (kJ/mol) | reaction energy (kJ/mol) |
|---|---|---|
| allyl | 178 ± 3 | +39 ± 3 |
| methoxymethyl | 182 ± 3 | +33 ± 3 |
| chloromethyl | 185 ± 3 | +34 ± 3 |
| H | 186 ± 2 | +45 ± 2 |
| fluoromethyl | 186 ± 3 | +34 ± 3 |
| oxiranyl | 189 ± 3 | +32 ± 3 |
| 4-cyanophenyl | 190 ± 4 | +43 ± 4 |
| hydroxy | 190 ± 2 | +40 ± 2 |
| ethynyl | 191 ± 3 | +35 ± 3 |
| carboxymethyl | 191 ± 3 | +31 ± 3 |
| difluoromethyl | 192 ± 3 | +32 ± 3 |
| formyl | 194 ± 3 | +26 ± 3 |
| methylsulfinyl | 195 ± 3 | +16 ± 3 |
| chloro | 197 ± 2 | +26 ± 2 |
| trifluoromethoxy | 204 ± 4 | +23 ± 4 |